Computed activation energies (electronic energies, gas phase; relative to separate molecules; closed-shell steps only)

product, barrier (kJ/mol)

From CN(P)CC(N)Cl
CN(P)CC=N.Cl	94 ± 2  (loss of hydrogen chloride)
CN(P)/C=C\N.Cl	125 ± 2  (loss of hydrogen chloride)
CN(P)[CH-]C([NH3+])Cl	310 ± 2  ([1,3] hydrogen shift)
From COC/C=C/C(=O)OC.COO
COCC(CC(=O)OC)OOC	174 ± 2  (addition)
From CON(C=O)C(C)(O)CF
CC(=O)CF.CO/N=C\O	184 ± 3
C=O.CC(O)(CF)/N=C/O	212 ± 3  (loss of formaldehyde)
C=C(O)CF.CO/N=C/O	222 ± 3
C/C(O)=C/F.CO/N=C\O	260 ± 3
CON1[C@@H](O)O[C@@]1(C)CF	272 ± 3
C=C(CF)N(C=O)OC.O	288 ± 3  (loss of water)
From C=[N+](C)[O-].COC(=O)/C=C/CN
COC(=O)[C@@H]1CN(C)O[C@H]1CN	32 ± 4  ([3+2] cycloaddition)
C=NC.COC(=O)[C@@H]1O[C@H]1CN	217 ± 9
C=NOC(C=C(OC)OC)CN	352 ± 4
From C=C=NC(F)=S.O=C1SN2NC12
C=C1N=C(F)S[C@@]2(O1)SN1N[C@@H]12	53 ± 4  ([4+2] cycloaddition)
From C=CC/C=C/C(=O)OC.CCO
CCOC(C)C/C=C/C(=O)OC	217 ± 2  (addition)
From C=CC(O)(S)C(CC)=C(C)C
C=CC(=O)C(CC)=C(C)C.S	145 ± 3  (loss of hydrogen sulfide)
C=CC(=S)C(CC)=C(C)C.O	152 ± 3  (loss of water)
C=C.CCC(C(O)=S)=C(C)C	313 ± 3  (loss of ethylene)
CC(C)=C1[C@@H](C)CC[C@@]1(O)S	409 ± 3
From C/C=C/CC(CN)SN
C/C=C/C[C-](C[NH3+])SN	261 ± 3  ([1,3] hydrogen shift)
C/C=C/CC(=S)CN.N	265 ± 3  (loss of ammonia)
C/C=C/C=C/CN.NS	325 ± 3
CC[C@@H]1C[C@H](CN)SN1	331 ± 3
CC[C@@H]1C[C@@H](SN)[C@@H]1N	413 ± 3
From CCC(CF)C(C)=O
C=C(CC)C(C)=O.F	251 ± 2  (loss of hydrogen fluoride)
C/C(O)=C\CF.C=C	266 ± 2  (loss of ethylene)
C=C(O)C(CC)CF	291 ± 2  ([1,3] hydrogen shift)
CC[C@@H]1[C@H](F)[C@@]1(C)O	341 ± 2
CC/C=C/F.CC=O	348 ± 2  (loss of acetaldehyde)
C=C=O.CCCCF	395 ± 2  (loss of ketene)
From COC(=O)/C=C/c1ccco1.CS
COC(=O)CC(SC)c1ccco1	185 ± 9  (addition)
COC(=O)C(Cc1ccco1)SC	219 ± 4  (addition)
From C=CO.COC(=O)/C=C/[SiH3]
COC(=O)CC([SiH3])CC=O	104 ± 3  (addition)
COC(O)(/C=C/[SiH3])CC=O	110 ± 3  (addition)
COC(=C=C[SiH3])OCCO	297 ± 3  (addition)
From C=C=C1CP1.C[C@@H]1C[C@@]1(C)N
C[C@@H]1C[C@@]1(C)[NH2+]C/[C-]=C1\CP1	183 ± 3  (addition)